Computed reactions and their energies (gas phase, electronic energies; products apart; ±0.6 kcal/mol)

NC1=C(F)COCC1

| product | reaction energy (kcal/mol) | kind |
|---|---|---|
| C=C(N)C(=C)F.C=O | +27.9 | retro-[4+2] cycloaddition |
| C=C/C(N)=C(/F)CO | +9.1 |  |
| F.N=C1C=COCC1 | +1.5 | loss of hydrogen fluoride |
| C=C1OCCC1=N.F | +6.7 | loss of hydrogen fluoride |
| N=C1CCOC=C1F.[H][H] | +31.1 | loss of hydrogen |
| CC1OCC(F)=C1N | +3.1 |  |